Ring closure (ring of 4), calculated barrier (gas phase, no zero-point energy; closed-shell steps only; machine-learned potential)

(barrier; kcal/mol)
NCC(=C=O)/C=N/O>>NCC1=CN(O)C1=O  24 ± 1
C=C(C=C=O)CCBr>>O=C1C=C(CCBr)C1  30 ± 1
C=CC/C(=C\S)N=C>>C=CCC1=NCC1S  33 ± 1
C=CC(=C=CCC)SC>>CC/C=C1/CC=C1SC  37 ± 1
C=C(C)/C(=C/Cl)CCO>>CC1=C(CCO)C(Cl)C1  39 ± 1
C=CC(=C)/C(=C\C)N=S>>C=CC1=C(N=S)C(C)C1  42 ± 2
C=CC(=C)C(=O)C(C)OC>>COC(C)C(=O)C1=CCC1  42 ± 1
C=C/C(F)=C(\C)Br>>CC1(Br)CC=C1F  43 ± 1
CC/C(=C/S)C(N)=C(Cl)Cl>>CCC1=C(N)C(Cl)(Cl)C1S  45 ± 1
C=C1C(=S)CCN1N>>[S-]C1=C2C[NH2+]N2CC1  62 ± 1